Calculated reactions (electronic energies, gas phase; products apart; closed-shell steps only; machine-learned potential)

FC1=C[C:1]2=C(Br)C[CH:2]12>>FC1=[CH:2]CC(Br)=[C:1]=C1
broken C1-C2
barrier 104 ± 2 kJ/mol   ΔE -98 ± 2 kJ/mol

FC1=CC2=C(Br)[CH2:1][CH:2]12>>FC1=CC(C(Br)=[CH2:1])=[CH:2]1
broken C1-C2
barrier 118 ± 2 kJ/mol   ΔE -27 ± 2 kJ/mol

F[C:1]1=CC2=C(Br)[CH2:2]C21>>F[C@@H:1]1C=C2C(Br)=[CH:2][C@H]21
broken C2-H3; formed C1-H3
barrier 180 ± 2 kJ/mol   ΔE 6 ± 2 kJ/mol

CCN(C)[SiH]([C:2](C)=[CH2:1])[NH2:3]>>CCN(C)[SiH]1[C:2](C)([CH3:1])[NH:3]1
broken N3-H4; formed C1-H4, C2-N3
barrier 319 ± 3 kJ/mol   ΔE 110 ± 3 kJ/mol

C=[C:1](C)[SiH:2](N)N(C)CC>>C=[CH:1]C.CC/[N+](C)=[Si-:2]/N
broken C1-Si2, Si2-H3; formed C1-H3
barrier 322 ± 9 kJ/mol   ΔE 130 ± 3 kJ/mol

C=C(C)[SiH:1](N)[N:2](CC)[CH3:3]>>C=C(C)[SiH2:1]N.CC[N:2]=[CH2:3]
broken Si1-N2, C3-H4; formed Si1-H4
barrier 330 ± 3 kJ/mol   ΔE 176 ± 3 kJ/mol